Isomers by computed energy, kcal/mol (gas phase, no zero-point energy; best shapes found; from a machine-learned potential)

| isomer | energy |
|---|---|
| Cc1ccc(/C(CC(F)(F)F)=[NH+]\[O-])cc1 | 0.0 |
| Cc1ccc(C(CC(F)(F)F)N=O)cc1 | 8.2 ± 1.1 |
| C[C@@H]1C=C[C@]2(C=C1)[C@H](C(F)(F)F)[C@H]2N=O | 48.8 ± 1.1 |

| isomer | energy |
|---|---|
| CC(=O)N/C(CN(C)C)=N/O | 0.0 |
| CC(=O)NC(CN(C)C)N=O | 14.9 ± 0.8 |
| C/C(O)=N/C(CN(C)C)N=O | 29.3 ± 0.8 |
| CC(=N)OC(CN(C)C)N=O | 33.1 ± 0.8 |
| CC(=O)[NH2+]C([CH-]N(C)C)N=O | 89.5 ± 0.8 |

| isomer | energy |
|---|---|
| O=CO/N=C\CBr | 0.0 |
| O=C/C(CBr)=N\O | 6.5 ± 0.5 |
| O=N/C(=C\O)CBr | 19.4 ± 0.5 |
| O=CC(CBr)N=O | 24.8 ± 0.5 |

| isomer | energy |
|---|---|
| N#Cc1ccc(CC(N=O)ON=O)cc1 | 0.0 |
| N#Cc1ccc(CC(N=O)[N+](=O)[O-])cc1 | 2.5 ± 1.1 |
| N#Cc1ccc(C/C(N=O)=[N+](\[O-])O)cc1 | 4.2 ± 1.1 |